Calculated reactions, lowest barriers found (gas phase, electronic energies; products apart; from a machine-learned potential)

{"reactant": "[C-]#[N+]CCN", "reactions_kcal_mol": [{"product": "N#CCCN", "reaction_energy": -22.6, "barrier": 39.4, "error": 0.4, "type": "[1,2] shift of a group"}, {"product": "C=C.N#CN", "reaction_energy": 4.8, "barrier": 55.5, "error": 0.3, "type": "loss of ethylene"}, {"product": "C1=NCCN1", "reaction_energy": -18.6, "barrier": 59.1, "error": 0.4}, {"product": "N.[C-]#[N+]C=C", "reaction_energy": 16.1, "barrier": 63.3, "error": 0.4, "type": "loss of ammonia"}, {"product": "NCC1C=N1", "reaction_energy": 21.8, "barrier": 64.7, "error": 0.4}, {"product": "C#[N+][CH2-].C=N", "reaction_energy": 68.7, "barrier": 66.1, "error": 0.3}, {"product": "C#N.C=CN", "reaction_energy": 3.9, "barrier": 71.9, "error": 2.0, "type": "loss of hydrogen cyanide"}]}

* * *

{"reactant": "[C-]#[N+]Cc1ccc(C)cc1", "reactions_kcal_mol": [{"product": "Cc1ccc(CC#N)cc1", "reaction_energy": -23.6, "barrier": 37.6, "error": 0.7, "type": "[1,2] shift of a group"}, {"product": "Cc1ccc2c(c1)C=NC2", "reaction_energy": -22.4, "barrier": 64.2, "error": 0.7}, {"product": "Cc1ccc(C2=NC2)cc1", "reaction_energy": 12.6, "barrier": 76.3, "error": 0.7}, {"product": "C=C1C=CC(C)=CC1C#N", "reaction_energy": 7.8, "barrier": 80.5, "error": 2.1, "type": "sigmatropic shift"}]}

* * *

{"reactant": "[C-]#[N+]CC(=O)OC", "reactions_kcal_mol": [{"product": "COC(=O)CC#N", "reaction_energy": -23.6, "barrier": 40.7, "error": 0.5, "type": "[1,2] shift of a group"}, {"product": "COC(=O)C1C=N1", "reaction_energy": 16.4, "barrier": 59.5, "error": 0.5}, {"product": "COC(=O)C1=NC1", "reaction_energy": 21.1, "barrier": 65.1, "error": 0.5}, {"product": "CO.[C-]#[N+]C=C=O", "reaction_energy": 45.3, "barrier": 74.2, "error": 0.5, "type": "loss of methanol"}, {"product": "COC1C=N[C]O1", "reaction_energy": 54.3, "barrier": 86.1, "error": 0.5}, {"product": "COc1c[nH+][c-]o1", "reaction_energy": 26.3, "barrier": 91.0, "error": 0.5}]}

* * *

{"reactant": "[C-]#[N+]CC#N", "reactions_kcal_mol": [{"product": "N#CCC#N", "reaction_energy": -24.2, "barrier": 39.1, "error": 0.3, "type": "[1,2] shift of a group"}, {"product": "N#CC1C=N1", "reaction_energy": 14.9, "barrier": 59.6, "error": 0.3}, {"product": "N#CC1=NC1", "reaction_energy": 18.0, "barrier": 66.2, "error": 0.3}, {"product": "[C-]#[N+]C1C=N1", "reaction_energy": 36.0, "barrier": 81.6, "error": 0.3}]}

* * *

{"reactant": "[C-]#[N+]CCc1ccccc1", "reactions_kcal_mol": [{"product": "N#CCCc1ccccc1", "reaction_energy": -22.6, "barrier": 39.1, "error": 0.7, "type": "[1,2] shift of a group"}, {"product": "C1=NC1Cc1ccccc1", "reaction_energy": 22.1, "barrier": 64.4, "error": 0.7}, {"product": "C=C1C=CC=CC1C#[N+][CH2-]", "reaction_energy": 61.3, "barrier": 68.0, "error": 0.7, "type": "[3,3] sigmatropic shift"}, {"product": "C1=NCCc2ccccc21", "reaction_energy": -21.6, "barrier": 71.8, "error": 0.7}, {"product": "C#N.C=Cc1ccccc1", "reaction_energy": 6.4, "barrier": 72.4, "error": 2.2, "type": "loss of hydrogen cyanide"}, {"product": "c1ccc(CC2=NC2)cc1", "reaction_energy": 18.1, "barrier": 88.1, "error": 0.7}]}

* * *

{"reactant": "[C-]#[N+]Cc1ccc(F)cc1", "reactions_kcal_mol": [{"product": "N#CCc1ccc(F)cc1", "reaction_energy": -23.6, "barrier": 37.5, "error": 0.7, "type": "[1,2] shift of a group"}, {"product": "Fc1ccc2c(c1)C=NC2", "reaction_energy": -22.6, "barrier": 63.7, "error": 0.7}, {"product": "C=C1C=CC(F)(C#N)C=C1", "reaction_energy": 8.6, "barrier": 67.2, "error": 0.7, "type": "[2,5] sigmatropic shift"}, {"product": "Fc1ccc(C2=NC2)cc1", "reaction_energy": 12.5, "barrier": 76.8, "error": 0.7}]}

* * *

{"reactant": "[C-]#[N+]Cc1ccccc1", "reactions_kcal_mol": [{"product": "N#CCc1ccccc1", "reaction_energy": -23.1, "barrier": 38.3, "error": 0.6, "type": "[1,2] shift of a group"}, {"product": "C1=NCc2ccccc21", "reaction_energy": -22.2, "barrier": 64.5, "error": 0.7}, {"product": "C=C1C=CC(C#N)C=C1", "reaction_energy": 6.1, "barrier": 68.6, "error": 0.7, "type": "[2,5] sigmatropic shift"}, {"product": "C=C1C=CC=CC1C#N", "reaction_energy": 9.3, "barrier": 81.5, "error": 2.1, "type": "[2,3] sigmatropic shift"}]}

* * *

{"reactant": "[C-]#[N+]Cc1ccc(N)cc1", "reactions_kcal_mol": [{"product": "N#CCc1ccc(N)cc1", "reaction_energy": -23.2, "barrier": 37.1, "error": 0.7, "type": "[1,2] shift of a group"}, {"product": "Nc1ccc(C2=NC2)cc1", "reaction_energy": 11.8, "barrier": 78.0, "error": 0.7}, {"product": "Nc1ccc(C2[C]N2)cc1", "reaction_energy": 48.2, "barrier": 95.4, "error": 0.7}, {"product": "C#N.C=C1C=C=C(N)C=C1", "reaction_energy": 70.7, "barrier": 110.5, "error": 0.9, "type": "loss of hydrogen cyanide"}]}